Computed barriers for different R in [R]CC(C)(O)[OH2+] (loss of water) (gas phase, no zero-point energy; products in contact; lowest routes found; ±0.5 kcal/mol)

R = trifluoromethyl: CC(O)([OH2+])CC(F)(F)F → CC(=[OH+])CC(F)(F)F.O

| R | barrier (kcal/mol) | reaction energy (kcal/mol) |
|---|---|---|
| vinyl | 23 | -11 |
| cyclopropyl | 22 | -9 |
| 2-thienyl | 22 | -9 |
| hydroxy | 22 | -8 |
| 2-furyl | 25 | -4 |
| acetoxy | 22 | -9 |
| fluoro | 22 | -8 |
| oxiranyl | 26 | -5 |
| trifluoromethyl | 24 | -4 |
| 4-fluorophenyl | 21 | -10 |
| trifluoromethoxy | 24 | -6 |